Computed reactions and their energies (gas phase, electronic energies; reactants and products apart; closed-shell steps only)

reactant: C#C[Si:1]1(C=O)C(C=O)=N[CH2:2]1
product: C#C/[Si:1](C=O)=C(\C=O)N=[CH2:2]
bonds: broken Si1-C2
reaction energy: 80 ± 3 kJ/mol

reactant: C#C[Si:1]1(C=O)C(C=O)=N[CH2:2]1
product: C#C/[Si:1](C=O)=C(/C=O)N=[CH2:2]
bonds: broken Si1-C2
reaction energy: 69 ± 3 kJ/mol

reactant: C#C[Si:1]1(C=O)CN=[C:2]1C=[O:3]
product: C#C[Si:1]1(C=O)CN=[C:2]=C[O:3]1
bonds: broken Si1-C2; formed Si1-O3
reaction energy: 4 ± 3 kJ/mol

reactant: C#C[Si]1([CH:1]=[O:2])[CH2:3]N=[C:4]1C=O
product: C#C[Si@@]12[C@H:1]([OH:2])[C@:4]1(C=O)N=[CH:3]2
bonds: broken C3-H5; formed C1-C4, O2-H5
reaction energy: 116 ± 3 kJ/mol

reactant: C#C[Si]1([CH:1]=[O:2])[CH2:3]N=[C:4]1C=O
product: C#C[Si@@]12[CH2:1][O:2][C@:4]1(C=O)N=[CH:3]2
bonds: broken C3-H5; formed C1-H5, O2-C4
reaction energy: 76 ± 3 kJ/mol

---

reactant: C[CH:1]1OCC(=[NH:2])C(=S)C1=O
product: C[C:1]1=C([O-])C(=S)C(=[NH2+:2])CO1
bonds: broken C1-H3; formed N2-H3
reaction energy: 27 ± 9 kJ/mol

reactant: N=C1C[O:3][CH:2]([CH3:1])C(=O)C1=S
product: N=C(C[OH:3])C(=S)C(=O)[CH:2]=[CH2:1]
bonds: broken C1-H4, C2-O3; formed O3-H4
reaction energy: 21 ± 3 kJ/mol

reactant: CC1O[CH2:1]C(=N)C(=S)C1=[O:2]
product: CC1[O+]=[CH:1]C(=N)C([S-])=C1[OH:2]
bonds: broken C1-H3; formed O2-H3
reaction energy: 55 ± 9 kJ/mol

reactant: CC1O[CH2:1][C:2](=[NH:3])C(=S)C1=O
product: CC(O[CH3:1])C(=O)C(=S)[C:2]#[N:3]
bonds: broken C1-C2, N3-H4; formed C1-H4
reaction energy: 26 ± 3 kJ/mol

---

reactant: CP(C)C([CH3:3])=[S:4].FC[C:2](Br)=[O:1]
product: CP(C)C(=[CH2:3])[S:4][C:2](Br)(CF)[OH:1]
bonds: broken C3-H5; formed O1-H5, C2-S4
reaction energy: -17 ± 3 kJ/mol

reactant: CP(C)[C:3](C)=[S:4].F[CH2:2]C(Br)=[O:1]
product: CP(C)[C:3](C)([O:1]/C(Br)=[CH:2]\F)[SH:4]
bonds: broken C2-H5; formed O1-C3, H5-S4
reaction energy: 50 ± 3 kJ/mol

reactant: CP(C)[C:3](C)=[S:4].F[CH2:2]C(Br)=[O:1]
product: CP(C)[C:3](C)([O:1]/C(Br)=[CH:2]/F)[SH:4]
bonds: broken C2-H5; formed O1-C3, H5-S4
reaction energy: 49 ± 3 kJ/mol

reactant: CP(C)C([CH3:3])=[S:4].FC[C:2](Br)=[O:1]
product: CP(C)C(=[CH2:3])[S:4][O:1][CH:2](Br)CF
bonds: broken C3-H5; formed O1-S4, C2-H5
reaction energy: 52 ± 3 kJ/mol

reactant: CP(C)C(=S)[CH3:3].O=[C:1](CF)[Br:2]
product: CP(C)C(=S)[CH2:3][C:1](=O)CF.[BrH:2]
bonds: broken C1-Br2, C3-H4; formed C1-C3, Br2-H4
reaction energy: 3 ± 3 kJ/mol